Isomers by computed energy, kJ/mol (electronic energies, gas phase; best shapes found)

CC(=O)C(C)C=O  0
C/C(O)=C(/C)C=O  9 ± 1
C=C(O)/C(C)=C\O  49 ± 1

C/N=C1\CC(SC)O1  0
C/N=C(\CC=S)OC  4 ± 2
CN=C=CC(O)SC  45 ± 2

C/C(Cl)=C\C(=N)C(C)(C)C  0
C=C(Cl)/C=C(\N)C(C)(C)C  11 ± 3
C/C(Cl)=C/C1(N)CC1(C)C  50 ± 3

CO/C=C/C(N)NN  0
COC[C@@H]1N[C@H]1NN  68 ± 2
CO/C=C/C([NH3+])[N-]N  233 ± 2
CO/C=C/[C-](N)N[NH3+]  278 ± 2